Loss of ethylene, calculated (gas phase, no zero-point energy; closed-shell steps only; from a machine-learned potential, ±0.7 kcal/mol)

barrier in kcal/mol
CCOC1=CCC=CC1F>>C=C.O=C1CCC=CC1F  46.7
CCC1CCC=C1S>>C=C.SC1=CCCC1  60.0
CC[C@@H]1C=CC[C@@H](C=S)C1>>C=C.S=CC1CC=CCC1  62.4
CCN/N=C/N=C=C=O>>C=C.N=NCN=C=C=O  62.5
CCO[Si](C)(C#CO)CC>>C=C.CC[Si](C)(O)C#CO  69.2
CCN(C(C)O)C(O)(F)F>>C=C.CC(O)NC(O)(F)F  83.5